Calculated reactions, lowest barriers found (electronic energies, gas phase; products apart; ±4 kJ/mol)

NC(=O)c1cccc(C(=O)O)c1

| product | barrier (kJ/mol) | reaction energy (kJ/mol) |
|---|---|---|
| N=C(O)c1cccc(C(=O)O)c1 | 190 | 49 |
| NC(=O)c1ccccc1.O=C=O | 318 | -9 |
| N=C=O.O=C(O)c1ccccc1 | 344 | 74 |